[R]C=O with cyclopentadiene (addition): calculated barriers against R (electronic energies, gas phase; relative to separate molecules; lowest routes found; from a machine-learned potential, ±0.5 kcal/mol)

R = methoxymethyl: C1=CCC=C1.COCC=O → COCC(=O)C1C=CCC1

R,barrier / kcal/mol,reaction energy / kcal/mol
oxiranyl,38.4,-25.9
methoxy,40.1,-24.7
fluoromethyl,35.8,-26.5
ethyl,36.2,-25.1
cyclopropyl,35.9,-25.8
isopropyl,38.8,-24.9
methoxymethyl,37.9,-24.9
amino,40.5,-24.2